Isomers by computed energy, eV (electronic energies, gas phase; best shapes found)

C=C(Br)N=C=S  0.00
S=C1CC(Br)=N1  0.88 ± 0.02
BrC1=NS[C]C1  1.68 ± 0.02
BrSC12CC1=N2  3.01 ± 0.02

---

CS(=O)(=O)/C=C/[C@@H]1C[C@H]1OC(F)(F)F  0.00
CS(=O)(O)=C=CC1CC1OC(F)(F)F  2.29 ± 0.04
CS(=O)(O)=CC1C2CC12OC(F)(F)F  2.83 ± 0.04